Isomers, calculated energies in kcal/mol (gas phase, electronic energies; best shapes found; ±0.5 kcal/mol)

isomer,energy
N#CNCCl,0
N=C=NCCl,4
C=NC(=N)Cl,8
N=C/N=C/Cl,8
NC1=NC1Cl,21